Easiest reactions found, calculated (electronic energies, gas phase; products apart; from a machine-learned potential, ±0.5 kcal/mol)

From C=NC(C=S)CCl

| product | barrier (kcal/mol) | reaction energy (kcal/mol) | kind |
|---|---|---|---|
| C#N.S/C=C/CCl | 36.0 | +2.1 | loss of hydrogen cyanide |
| ClCC1=NCSC1 | 42.0 | -25.4 |  |
| ClCC1C=NCS1 | 49.5 | -23.9 |  |
| C=N/C(=C/S)CCl | 59.2 | -2.8 | [1,3] hydrogen shift |
| C=NC(=C)C=S.Cl | 59.3 | +12.9 | loss of hydrogen chloride |
| C=NC(Cl)CC=S | 68.1 | -2.7 |  |